Calculated reactions, lowest barriers found (gas phase, electronic energies; reactants and products apart)

Reactant: CCC(=C=O)N(O)CC
Product: CC/N=C(/CC)C(=O)O
Barrier: 34.0 ± 0.6 kcal/mol
Reaction energy: -62.8 ± 0.6 kcal/mol

Reactant: CCC(=C=O)N(O)CC
Product: C=C.CC/C(C=O)=N/O
Barrier: 52.1 ± 0.7 kcal/mol
Reaction energy: 5.8 ± 0.6 kcal/mol

Reactant: CCC(=C=O)N(O)CC
Product: CCC#CO.CCN=O
Barrier: 55.5 ± 0.6 kcal/mol
Reaction energy: 47.7 ± 0.6 kcal/mol

Reactant: CCC(=C=O)N(O)CC
Product: CCC1C(=O)ON1CC
Barrier: 61.9 ± 0.7 kcal/mol
Reaction energy: -24.5 ± 0.6 kcal/mol

Reactant: BC(=C)C(C)C.C/C=C(/N)P
Product: B[C@@]1(C(C)C)C[C@](N)(P)[C@@H]1C
Barrier: 19.6 ± 0.8 kcal/mol
Reaction energy: -12.6 ± 0.8 kcal/mol

Reactant: BC(=C)C(C)C.C/C=C(/N)P
Product: C=C([BH2-]C(C)C([NH3+])=P)C(C)C
Barrier: 48.4 ± 0.8 kcal/mol
Reaction energy: 7.7 ± 0.8 kcal/mol

Reactant: BC(=C)C(C)C.C/C=C(/N)P
Product: BC(CC/C=C(/N)P)C(C)C
Barrier: 69.2 ± 0.8 kcal/mol
Reaction energy: -15.6 ± 0.8 kcal/mol

Reactant: COC(=S)C(C)SN
Product: COC(=S)C(C)=S.N
Barrier: 47.0 ± 0.6 kcal/mol
Reaction energy: 9.5 ± 0.6 kcal/mol

Reactant: COC(=S)C(C)SN
Product: CC1SNC1=S.CO
Barrier: 58.7 ± 0.6 kcal/mol
Reaction energy: 21.6 ± 0.6 kcal/mol

Reactant: COC(=S)C(C)SN
Product: CO/C(S)=C(\C)SN
Barrier: 61.7 ± 0.6 kcal/mol
Reaction energy: 16.1 ± 0.6 kcal/mol

Reactant: COC(=S)C(C)SN
Product: CO[C@@H]([S-])[C@H](C)[S+]=N
Barrier: 64.6 ± 2.1 kcal/mol
Reaction energy: 54.2 ± 2.1 kcal/mol

Reactant: COC(=S)C(C)SN
Product: CO[C@@]1(S)NS[C@H]1C
Barrier: 66.3 ± 0.6 kcal/mol
Reaction energy: 18.9 ± 0.6 kcal/mol

Reactant: COC(=S)C(C)SN
Product: C=O.CC(C=S)SN
Barrier: 83.4 ± 0.6 kcal/mol
Reaction energy: 27.8 ± 0.6 kcal/mol

Reactant: CCC(C)=C=C(Cl)Cl
Product: C/C=C(/C)C#CCl.Cl
Barrier: 53.4 ± 0.6 kcal/mol
Reaction energy: 17.1 ± 0.6 kcal/mol

Reactant: CCC(C)=C=C(Cl)Cl
Product: C=C(C#CCl)CC.Cl
Barrier: 54.0 ± 0.6 kcal/mol
Reaction energy: 20.2 ± 0.6 kcal/mol

Reactant: CCC(C)=C=C(Cl)Cl
Product: C=C.CC#CC(Cl)Cl
Barrier: 58.8 ± 0.6 kcal/mol
Reaction energy: 29.1 ± 0.6 kcal/mol

Reactant: CCC(C)=C=C(Cl)Cl
Product: C=C(C)C(C)=C(Cl)Cl
Barrier: 87.1 ± 0.6 kcal/mol
Reaction energy: -13.4 ± 0.6 kcal/mol